Lowest calculated barriers found (electronic energies, gas phase; reactants and products apart; closed-shell steps only; machine-learned potential)

C[C@H]1ON=CC[C@@H]1O
1. CC1C=CC=NO1.O; reaction energy 12.6 ± 0.6 kcal/mol, barrier 60.1 ± 0.6 kcal/mol  (loss of water)
2. C=CNOC(C)C=O; reaction energy 22.1 ± 0.6 kcal/mol, barrier 61.6 ± 0.7 kcal/mol
3. C=CC(O)CCN=O; reaction energy 29.0 ± 0.6 kcal/mol, barrier 64.2 ± 0.6 kcal/mol
4. C/C=C/O.C=CN=O; reaction energy 48.2 ± 2.1 kcal/mol, barrier 64.5 ± 0.6 kcal/mol  (retro-[4+2] cycloaddition)
5. C=CC(O)C/C=N\O; reaction energy 12.7 ± 0.6 kcal/mol, barrier 66.5 ± 0.6 kcal/mol
6. C[C@H]1ON[C@H]2C[C@@H]1O2; reaction energy 21.2 ± 0.6 kcal/mol, barrier 73.0 ± 0.6 kcal/mol
7. C[C@H]1ON[C]C[C@@H]1O; reaction energy 34.7 ± 0.6 kcal/mol, barrier 75.1 ± 0.6 kcal/mol  ([1,2] hydrogen shift)
8. CC1=CCC=NO1.O; reaction energy 8.9 ± 0.6 kcal/mol, barrier 77.2 ± 0.6 kcal/mol  (loss of water)
9. CCO/N=C\CC=O; reaction energy 9.5 ± 0.6 kcal/mol, barrier 94.2 ± 0.6 kcal/mol

O=NC(=O)C1CNC1=O
1. C=[NH+]/C([O-])=C\C(=O)N=O; reaction energy 11.6 ± 2.1 kcal/mol, barrier 46.1 ± 2.1 kcal/mol  (ring opening)
2. O=C=NC/C=C(\O)N=O; reaction energy -9.0 ± 2.1 kcal/mol, barrier 47.2 ± 2.1 kcal/mol
3. NCC(=C=O)C(=O)N=O; reaction energy 5.4 ± 2.1 kcal/mol, barrier 74.5 ± 2.1 kcal/mol

O=CCSCF
1. C=CO.FC=S; reaction energy 25.2 ± 0.4 kcal/mol, barrier 47.8 ± 0.4 kcal/mol
2. FC1CSCO1; reaction energy -8.8 ± 0.4 kcal/mol, barrier 57.1 ± 0.4 kcal/mol
3. O/C=C/SCF; reaction energy 7.5 ± 0.4 kcal/mol, barrier 66.2 ± 0.4 kcal/mol  ([1,3] hydrogen shift)
4. C=S.O=CCF; reaction energy 28.6 ± 0.4 kcal/mol, barrier 77.2 ± 0.5 kcal/mol
5. FCSC1CO1; reaction energy 24.3 ± 0.4 kcal/mol, barrier 77.3 ± 0.5 kcal/mol
6. O=C1CSC1F.[H][H]; reaction energy 28.5 ± 0.4 kcal/mol, barrier 97.0 ± 0.4 kcal/mol  (loss of hydrogen)

C=CC1=CNO1.CN(C)C(=O)Cl
1. CN(C)[C@]1(Cl)CC=C2ON[C@@H]2O1; reaction energy -3.0 ± 0.8 kcal/mol, barrier 41.0 ± 0.9 kcal/mol  ([4+2] cycloaddition)

C[C@]1(O)C=C[C@@]1(C)CCO
1. C/C(=C/C=C(\C)O)CCO; reaction energy -12.7 ± 0.4 kcal/mol, barrier 31.8 ± 0.4 kcal/mol  (ring opening)
2. C/C(O)=C/C=C(\C)CCO; reaction energy -12.8 ± 0.4 kcal/mol, barrier 43.9 ± 0.4 kcal/mol  (ring opening)
3. C.CC1(CCO)C=CC1=O; reaction energy 5.0 ± 0.4 kcal/mol, barrier 90.3 ± 0.5 kcal/mol  (loss of methane)

C/C=C(\Cl)C(F)CC
1. C=C.CC/C(Cl)=C\F; reaction energy 32.2 ± 0.6 kcal/mol, barrier 63.2 ± 0.6 kcal/mol  (loss of ethylene)
2. C/C=C(Cl)/C=C/C.F; reaction energy 9.7 ± 0.6 kcal/mol, barrier 63.3 ± 0.6 kcal/mol  (loss of hydrogen fluoride)
3. C/C=C\C(Cl)=C\C.F; reaction energy 13.4 ± 0.6 kcal/mol, barrier 64.0 ± 0.6 kcal/mol  (loss of hydrogen fluoride)
4. C=C.CC/C(Cl)=C/F; reaction energy 32.0 ± 0.6 kcal/mol, barrier 64.0 ± 0.6 kcal/mol  (loss of ethylene)
5. C=C/C(Cl)=C/CC.F; reaction energy 12.5 ± 0.6 kcal/mol, barrier 72.9 ± 0.6 kcal/mol  (loss of hydrogen fluoride)
6. CC=C=C(F)CC.Cl; reaction energy 33.3 ± 0.6 kcal/mol, barrier 74.7 ± 0.6 kcal/mol  (loss of hydrogen chloride)
7. C=C/C(Cl)=C\CC.F; reaction energy 14.2 ± 0.6 kcal/mol, barrier 76.5 ± 0.6 kcal/mol  (loss of hydrogen fluoride)
8. CC[C@]1(Cl)CC[C@H]1F; reaction energy 4.0 ± 0.6 kcal/mol, barrier 106.2 ± 0.6 kcal/mol